Addition, calculated (electronic energies, gas phase; relative to separate molecules; closed-shell steps only; ±0.8 kcal/mol)

barrier, reaction energy in kcal/mol
CSN=C=C=O.F[C@H]1CN2N[C@@H]12>>CS/N=C/C(=O)N1[C@H]2[C@@H](F)CN21  23.9  -52.0
CCONC#N.ClCSC1=CNO1>>CCON=C=N[C@H]1NO[C@@H]1SCCl  25.9  -15.6
CCC#CNO.CN(O)C(=O)Br>>CCC(=C=NO)C(O)(Br)N(C)O  26.0  -19.8
C=P.CS(=O)(=O)CC(=O)F>>CPO/C(F)=C\S(C)(=O)=O  28.3  -14.7
C=CN(C)C.COCC(=O)F>>CO/C=C(\F)OC(C)N(C)C  30.4  9.6
C#CCC(=O)F.CC(=O)O>>CC(=O)O/C=C/CC(=O)F  32.7  -28.9
CS(=O)CC(=O)F.c1cc[nH]c1>>C[S+](/C=C(\[O-])F)OC1CC=CN1  34.6  14.9
COCC(=O)F.NN>>COCC(O)(F)NN  35.1  -11.6
C#C/C=C(\C)O.OC#COC=S>>C#CC(C(=C)O)/C(=C/O)OC=S  35.2  -51.0
C#CCC(=O)F.Nc1ccccc1>>C#C/C=C(/F)OC1CC=CC=C1N  51.6  34.7
C=CN(C)C.O=C(F)CCF>>CN(C)CCO/C(F)=C\CF  53.6  14.1
O=C(F)CBr.c1ccoc1>>OC(F)(CBr)c1ccco1  61.5  -9.5
CS(=O)CC(=O)F.c1c[nH]cn1>>[CH2-][S+](CC(=O)F)OC1CNC=N1  65.3  30.3
O=C(F)CS.Oc1ccccc1>>O[C@H]1C=CC=C[C@@H]1O/C(F)=C/S  66.8  45.8
C=CN(C)C.O=C(F)CCCl>>CN(C)CCC(Cl)CC(=O)F  89.8  -20.5